Computed barriers and reaction energies (gas phase, no zero-point energy; reactants and products apart; closed-shell steps only; machine-learned potential, ±0.6 kcal/mol)

reactant: CO[CH2:1][O:2]C.C[BH:3][CH3:4]
product: CO[CH:1]([O+:2](C)[BH2-:3]C)[CH3:4]
bonds: broken C1–H5, B3–C4; formed C1–C4, O2–B3, H5–B3
barrier: 69.9 kcal/mol
reaction energy: -4.3 kcal/mol


reactant: COCOC[CH3:1].O[BH2:2]
product: COCOC[CH2:1][BH:2]O.[H:3][H:4]
bonds: broken C1–H3, B2–H4; formed C1–B2, H3–H4
barrier: 48.3 kcal/mol
reaction energy: 6.7 kcal/mol

reactant: COC[O:2][CH2:1]C.[BH2:3][OH:4]
product: COC[O:2][BH2-:3][OH+:4][CH2:1]C
bonds: broken C1–O2; formed C1–O4, O2–B3
barrier: 51.4 kcal/mol
reaction energy: -6.1 kcal/mol

reactant: COCO[CH2:1]C.[BH2:2][OH:3]
product: COCO[CH:1](C)[BH2-:2][OH2+:3]
bonds: broken C1–H4; formed C1–B2, H4–O3
barrier: 57.4 kcal/mol
reaction energy: 19.6 kcal/mol

reactant: CCOC[O:1][CH3:2].O[BH2:3]
product: CCOC[O:1][BH:3]O.[CH4:2]
bonds: broken O1–C2, B3–H4; formed O1–B3, C2–H4
barrier: 62.5 kcal/mol
reaction energy: -53.4 kcal/mol


reactant: CN=[N+]=[N-:4].COCOC[CH:1]1[CH2:2][O:3]1
product: C/N=N/[N:4]=[CH2:2].COCOC[CH:1]=[O:3]
bonds: broken C1–C2, C2–O3; formed C2–N4
barrier: 63.0 kcal/mol
reaction energy: -3.2 kcal/mol

reactant: CN=[N+]=[N-:3].COCO[CH2:1][CH:2]1CO1
product: C/N=N/[N:3]([CH2:1]OCOC)[CH:2]1CO1
bonds: broken C1–C2; formed C1–N3, C2–N3
barrier: 96.4 kcal/mol
reaction energy: -7.9 kcal/mol


reactant: CO[CH2:1]OC.N[OH:2]
product: CO[C:1]OC.N[OH:2].[H:4][H:5]
bonds: broken C1–H3, C1–H4, O2–H5; formed H3–O2, H4–H5
barrier: 77.5 kcal/mol
reaction energy: 54.3 kcal/mol


reactant: c1coc(CO[CH2:1][O:2][CH2:3]c2ccco2)c1
product: c1coc(CO[CH3:1])c1.c1coc([CH:3]=[O:2])c1
bonds: broken C1–O2, C3–H4; formed C1–H4
barrier: 76.7 kcal/mol
reaction energy: 6.8 kcal/mol


reactant: N#CCC[C:4]#[CH:3].O/C(C#[CH:1])=[CH:2]\F
product: N#CCC[C:4]1=[CH:3][CH:2](F)C(O)=C=[CH:1]1
bonds: formed C1–C4, C2–C3
barrier: 29.8 kcal/mol
reaction energy: -35.4 kcal/mol

reactant: C#CCC[C:3]#[N:4].O/C(C#[CH:1])=[CH:2]\F
product: C#CCC[C:3]1=[N:4][CH:2](F)C(O)=C=[CH:1]1
bonds: formed C1–C3, C2–N4
barrier: 34.8 kcal/mol
reaction energy: -2.4 kcal/mol